Calculated reaction path (electronic energies, gas phase; machine-learned potential, ±3 kJ/mol)

N=C=C1CC(=O)NCO1 → C=N.N=C1C(=O)CC1=O

15
reactant, positions in Å
N -2.26 -2.59 -0.10
C -1.52 -1.61 -0.03
C -0.75 -0.54 -0.13
C 0.67 -0.60 -0.63
C 1.55 0.24 0.28
O 2.60 -0.13 0.75
N 0.99 1.46 0.51
C -0.33 1.73 0.02
O -1.23 0.68 0.33
H -2.26 -3.16 0.75
H 1.04 -1.62 -0.65
H 0.73 -0.19 -1.65
H 1.37 2.00 1.28
H -0.31 1.86 -1.07
H -0.72 2.62 0.48

15
transition state, 229 kJ/mol above the reactant
N -1.19 -2.27 0.90
C -0.85 -1.21 0.33
C -1.00 -0.49 -0.94
C 0.50 -0.39 -1.25
C 0.87 -0.35 0.23
O 1.79 -0.92 0.83
N 0.43 0.95 0.83
C -0.08 2.00 0.29
O -1.86 0.30 -1.27
H -0.66 -2.42 1.76
H 0.91 -1.30 -1.69
H 0.78 0.48 -1.85
H 0.57 0.92 1.84
H -0.19 2.06 -0.78
H -0.43 2.80 0.92

15
product, +91 kJ/mol relative to the reactant
N -1.23 -1.86 0.97
C -0.39 -1.31 0.20
C -0.52 -0.49 -1.08
C 1.00 -0.56 -1.33
C 1.13 -1.27 0.03
O 2.04 -1.65 0.70
N 0.08 1.47 0.81
C -0.96 2.18 0.67
O -1.43 0.02 -1.66
H -0.74 -2.37 1.71
H 1.25 -1.22 -2.16
H 1.52 0.39 -1.43
H 0.70 1.85 1.52
H -1.71 1.88 -0.06
H -1.16 3.08 1.25

Changing bonds at start, saddle and product (Å; atoms numbered as listed): C5–N7 1.37, 1.50, 3.03; C8–O9 1.42, 2.92, 3.21; C2–C5 3.59, 1.93, 1.53